Computed reactions and their energies (gas phase, no zero-point energy; reactants and products apart; closed-shell steps only; from a machine-learned potential)

C=C=C(COC)OP
1. C=C[C-](COC)[O+]=P; ΔE 4.8 ± 2.1 kcal/mol
2. CC#CCOC.O=P; ΔE 8.4 ± 0.6 kcal/mol
3. C=C(P)C(=O)COC; ΔE -22.5 ± 0.6 kcal/mol
4. C=CC(=C)OP.C=O; ΔE -9.0 ± 0.6 kcal/mol

C1OOC12CO2.C[C@@H]1C[C@H](P)N1
1. CC1CC([PH2]2OCC3(CO3)O2)N1; ΔE -102.2 ± 0.8 kcal/mol

C=C1OC(N)(S)C1=O
1. C=C(O)C(=O)C(N)=S; ΔE -25.1 ± 0.6 kcal/mol
2. CC(=O)C(=O)C(N)=S; ΔE -30.1 ± 0.6 kcal/mol
3. C=C(O)C(=O)C(=N)S; ΔE -15.4 ± 0.6 kcal/mol
4. CC(=O)C(=O)C(=N)S; ΔE -18.6 ± 0.6 kcal/mol

C/C=C/CC(O)=[OH+]
1. C/C=C/[CH+]C(O)O; ΔE 32.5 ± 0.3 kcal/mol
2. CC/C=C/C(O)=[OH+]; ΔE -1.5 ± 0.3 kcal/mol
3. C=C(O)[OH+]/C=C/C; ΔE 52.0 ± 0.3 kcal/mol

COC(C)=C=CC(C)(F)C=O
1. C#CC(C)(OC)O/C=C(\C)F; ΔE 19.2 ± 0.8 kcal/mol
2. C=O.CC#CCC(C)(F)C=O; ΔE 11.1 ± 0.8 kcal/mol
3. C#CC(C)OC.C=C(F)C=O; ΔE 32.0 ± 0.8 kcal/mol
4. COC(C)=C=CC(C)=C=O.F; ΔE 12.3 ± 0.8 kcal/mol
5. C=C(F)C=C=C(C)OC.C=O; ΔE 28.4 ± 0.8 kcal/mol

CC#CC1=C(C)COC1
1. C=C1COCC1=C=CC; ΔE 7.6 ± 0.4 kcal/mol
2. CC#C[C@@]12COC[C@@H]1C2; ΔE 10.3 ± 0.4 kcal/mol
3. C=C=C=C1COCC1C; ΔE 15.3 ± 0.4 kcal/mol

CB1C/C1=C\Br.O=c1ooc(=S)s1
1. C[B-]1(/[S+]=c2\ooc(=O)s2)C/C1=C\Br; ΔE -8.8 ± 0.9 kcal/mol
2. CB1C/C(=C\Br)C2(OOC(=S)S2)O1; ΔE -78.2 ± 0.9 kcal/mol
3. C=C=CBr.CB=O.O=C=O.S=C=S; ΔE -123.6 ± 0.9 kcal/mol
4. CB1C/C(=C\Br)C(=O)SC(=S)OO1; ΔE -62.9 ± 0.9 kcal/mol
5. CB1C/C(=C\Br)C(=S)SC(=O)OO1; ΔE -71.7 ± 0.9 kcal/mol

CC=C=C(C)CC
1. C=C.CC#CCC; ΔE 26.4 ± 0.3 kcal/mol

CCC1CCCCN1
1. CCC1[CH-]CCC[NH2+]1; ΔE 70.1 ± 0.6 kcal/mol
2. C/C=C/CCCCN; ΔE 16.8 ± 0.6 kcal/mol
3. C/C=C\CCCCN; ΔE 18.1 ± 0.6 kcal/mol
4. CC/C=N/CCCC; ΔE 13.3 ± 0.6 kcal/mol
5. C=NC(CC)CCC; ΔE 15.6 ± 0.6 kcal/mol
6. CC1CCCCCN1; ΔE 5.8 ± 0.6 kcal/mol

CC=C=NC(F)Cl
1. C/C=C(Cl)/N=C\F; ΔE -12.1 ± 0.5 kcal/mol
2. CC#C/N=C/F.Cl; ΔE 19.6 ± 0.5 kcal/mol
3. C/C=C(F)\N=C/Cl; ΔE -10.8 ± 0.5 kcal/mol
4. CC#C/N=C/Cl.F; ΔE 19.3 ± 0.5 kcal/mol
5. CC#C/N=C\Cl.F; ΔE 16.6 ± 0.5 kcal/mol
6. CC#CNC(F)Cl; ΔE 8.8 ± 0.5 kcal/mol

N#CC(Br)=C1CC1
1. C=C1CN=C=C1Br; ΔE 43.0 ± 2.1 kcal/mol
2. N#CC#CCCBr; ΔE -7.8 ± 0.5 kcal/mol
3. BrC1=NC1=C1CC1; ΔE 50.2 ± 0.5 kcal/mol
4. N=C=C(Br)C1=CC1; ΔE 38.0 ± 0.5 kcal/mol

C[C@@H]1C[C@@](C)(F)C=CN1
1. CC1=CC=NC(C)C1.F; ΔE 13.3 ± 0.6 kcal/mol
2. CC1=C=CNC(C)C1.F; ΔE 57.1 ± 0.6 kcal/mol
3. C/C(F)=C\C=N.C=CC; ΔE 41.8 ± 0.7 kcal/mol
4. C=CCC(C)(F)/C=C\N; ΔE 20.4 ± 0.6 kcal/mol
5. C.CC1CC(F)=CC=N1; ΔE 22.2 ± 0.6 kcal/mol
6. C/C=N/C=C\C(C)(C)F; ΔE 17.7 ± 0.6 kcal/mol